Calculated reactions, lowest barriers found (electronic energies, gas phase; reactants and products apart; closed-shell steps only)

reactant: CC(=O)[C@@]1(F)C[C@H]1/C=C/F
product: CC1=C(F)CC=CC(F)O1
barrier: 106 ± 3 kJ/mol
reaction energy: -32 ± 3 kJ/mol

reactant: CC(=O)[C@@]1(F)C[C@H]1/C=C/F
product: CC(=O)/C(F)=C\C=C/CF
barrier: 224 ± 3 kJ/mol
reaction energy: -30 ± 3 kJ/mol

reactant: CC(=O)[C@@]1(F)C[C@H]1/C=C/F
product: C[C@@]1(O)[C@]2(F)C[C@]12/C=C/F
barrier: 393 ± 3 kJ/mol
reaction energy: 156 ± 3 kJ/mol

reactant: C=C(C)/C(C)=N\C(C)=O
product: CC1=NC(C)=C(C)CO1
barrier: 107 ± 3 kJ/mol
reaction energy: -15 ± 3 kJ/mol

reactant: C=COC(C)(F)Cl
product: C=COC(=C)F.Cl
barrier: 188 ± 2 kJ/mol
reaction energy: 104 ± 2 kJ/mol

reactant: C=COC(C)(F)Cl
product: C=COC(=C)Cl.F
barrier: 255 ± 2 kJ/mol
reaction energy: 101 ± 2 kJ/mol

reactant: C=COC(C)(F)Cl
product: C=C(F)Cl.CC=O
barrier: 255 ± 2 kJ/mol
reaction energy: 78 ± 2 kJ/mol

reactant: C=COC(C)(F)Cl
product: C=CCl.CC(=O)F
barrier: 273 ± 2 kJ/mol
reaction energy: -9 ± 2 kJ/mol

reactant: C=COC(C)(F)Cl
product: C=CF.CC(=O)Cl
barrier: 306 ± 2 kJ/mol
reaction energy: 25 ± 2 kJ/mol

reactant: C=COC(C)(F)Cl
product: C=COC(F)CCl
barrier: 342 ± 2 kJ/mol
reaction energy: 23 ± 2 kJ/mol

reactant: C=CC1=C(CC)C1
product: C/C=C1/C/C1=C\C
barrier: 188 ± 1 kJ/mol
reaction energy: -10 ± 1 kJ/mol

reactant: C=CC1=C(CC)C1
product: C/C=C1/CC12CC2
barrier: 269 ± 8 kJ/mol
reaction energy: 21 ± 1 kJ/mol

reactant: C=CC1=C(CC)C1
product: C/C=C1C=C\1CC
barrier: 271 ± 1 kJ/mol
reaction energy: 28 ± 1 kJ/mol

reactant: C=CC1=C(CC)C1
product: CCC12CC=C1C2
barrier: 301 ± 1 kJ/mol
reaction energy: 179 ± 1 kJ/mol

reactant: C=CC1=C(CC)C1
product: C1=C2CC2CCC1
barrier: 322 ± 8 kJ/mol
reaction energy: -63 ± 1 kJ/mol

reactant: C=CC1=C(CC)C1
product: C1CCC2=C(C1)C2
barrier: 443 ± 2 kJ/mol
reaction energy: -6 ± 1 kJ/mol

reactant: C=C1C=C(S)O1.CC1=C(N)NO1
product: C[C@@]1(C[C@H]2C=C(S)O2)ONC1=N
barrier: 124 ± 4 kJ/mol
reaction energy: -159 ± 4 kJ/mol

reactant: C=C1C=C(S)O1.CC1=C(N)NO1
product: CC1=C(NCC2=CC(S)O2)NO1
barrier: 200 ± 4 kJ/mol
reaction energy: -78 ± 4 kJ/mol

reactant: CN1C/C1=C/Br.C[C@@H]1C(Cl)[C@H]1C
product: C[C@@H]1C([C@H](Br)[C@]2(Cl)CN2C)[C@H]1C
barrier: 281 ± 4 kJ/mol
reaction energy: -154 ± 4 kJ/mol

reactant: CN1C/C1=C/Br.C[C@@H]1C(Cl)[C@H]1C
product: C[C@@H]1[C@@H](Cl)[C@]1(C)[C@H](Br)[C@@H]1CN1C
barrier: 430 ± 4 kJ/mol
reaction energy: -157 ± 4 kJ/mol

reactant: C[C@@H]([SiH3])[C@@H]1CCO1
product: C/C=C\CCO[SiH3]
barrier: 139 ± 2 kJ/mol
reaction energy: -128 ± 2 kJ/mol

reactant: C[C@@H]([SiH3])[C@@H]1CCO1
product: C/C([SiH3])=C/CCO
barrier: 253 ± 2 kJ/mol
reaction energy: -35 ± 2 kJ/mol

reactant: C[C@@H]([SiH3])[C@@H]1CCO1
product: C=C.CC([SiH3])C=O
barrier: 258 ± 2 kJ/mol
reaction energy: 21 ± 2 kJ/mol

reactant: C[C@@H]([SiH3])[C@@H]1CCO1
product: CC([SiH3])/C=C/CO
barrier: 376 ± 2 kJ/mol
reaction energy: -34 ± 2 kJ/mol

reactant: CC(C=O)C(C)(C)F
product: CC(C)=C(C)C=O.F
barrier: 234 ± 2 kJ/mol
reaction energy: 54 ± 2 kJ/mol

reactant: CC(C=O)C(C)(C)F
product: C=C(C)C(C)C=O.F
barrier: 237 ± 2 kJ/mol
reaction energy: 71 ± 2 kJ/mol

reactant: CC(C=O)C(C)(C)F
product: C/C=C/O.C=C(C)F
barrier: 260 ± 2 kJ/mol
reaction energy: 143 ± 2 kJ/mol

reactant: CC(C=O)C(C)(C)F
product: C/C=C\O.C=C(C)F
barrier: 268 ± 2 kJ/mol
reaction energy: 142 ± 2 kJ/mol

reactant: CC(C=O)C(C)(C)F
product: C/C(=C\O)C(C)(C)F
barrier: 304 ± 2 kJ/mol
reaction energy: 31 ± 2 kJ/mol

reactant: CC(C=O)C(C)(C)F
product: C/C(=C/O)C(C)(C)F
barrier: 312 ± 2 kJ/mol
reaction energy: 25 ± 2 kJ/mol

reactant: CC(C=O)C(C)(C)F
product: CC1(C)CC1C=O.F
barrier: 333 ± 2 kJ/mol
reaction energy: 85 ± 2 kJ/mol

reactant: CC(C=O)C(C)(C)F
product: C[C@@H]1[C@@H](O)C[C@@]1(C)F
barrier: 374 ± 3 kJ/mol
reaction energy: 48 ± 2 kJ/mol